[R]C=CO with methanol (addition): calculated barriers for 7 substituents R (electronic energies, gas phase; relative to separate molecules; closed-shell steps only; lowest routes found)

R = 4-aminophenyl: CO.Nc1ccc(/C=C\O)cc1 → COC(CO)c1ccc(N)cc1

barrier, reaction energy (kcal/mol)
2-furyl: 63.0 ± 0.4, -7.3 ± 0.4
4-aminophenyl: 57.9 ± 0.8, -14.7 ± 0.8
aminomethyl: 63.5 ± 0.5, -9.9 ± 0.5
H: 62.6 ± 0.2, -13.8 ± 0.2
methyl: 59.0 ± 0.2, -15.8 ± 0.2
hydroxy: 48.8 ± 0.3, -23.1 ± 0.2
fluoro: 61.0 ± 0.4, -25.1 ± 0.4